Isomers by computed energy, kJ/mol (gas phase, no zero-point energy; best shapes found; machine-learned potential, ±3 kJ/mol)

| isomer | energy |
|---|---|
| CC1(N)COCNC1=S | 0 |
| CC(N)(CO)C1=NCS1 | 69 |
| C=NC(=S)C(C)(N)CO | 83 |